Computed activation energies (gas phase, electronic energies; relative to separate molecules; closed-shell steps only)

{"reactant": "CN/C(C)=N/C(C)CN", "reactions_kcal_mol": [{"product": "C/N=C(\\C)NC(C)CN", "barrier": 47.8, "error": 0.6, "type": "[1,3] hydrogen shift"}, {"product": "CN[C@@]1(C)NC[C@H](C)N1", "barrier": 59.7, "error": 0.6}, {"product": "C=C(C)/N=C(\\C)NC.N", "barrier": 81.0, "error": 0.6, "type": "loss of ammonia"}, {"product": "C.C=C(/N=C\\CN)NC", "barrier": 85.8, "error": 0.6, "type": "loss of methane"}, {"product": "C.CN=C=NC(C)CN", "barrier": 96.6, "error": 0.7, "type": "loss of methane"}]}


{"reactant": "CC(O)(O)CCNO", "reactions_kcal_mol": [{"product": "CC(=O)CCNO.O", "barrier": 44.4, "error": 0.6, "type": "loss of water"}, {"product": "CC(O)(O)CC[NH2+][O-]", "barrier": 49.0, "error": 0.6, "type": "[1,2] hydrogen shift"}, {"product": "CC(O)(O)CC=N.O", "barrier": 61.1, "error": 0.6, "type": "loss of water"}, {"product": "C.O=C(O)CCNO", "barrier": 84.2, "error": 0.6, "type": "loss of methane"}, {"product": "CC(O)(O)CNCO", "barrier": 87.7, "error": 0.6}]}


{"reactant": "C=CO[SiH2]C(=C)O", "reactions_kcal_mol": [{"product": "CC1CC(=O)[SiH2]O1", "barrier": 42.8, "error": 0.5}, {"product": "C=C1OC(C)O[SiH2]1", "barrier": 45.3, "error": 0.5}, {"product": "O=C1CCCO[SiH2]1", "barrier": 47.8, "error": 0.5}, {"product": "C=CO[SiH2]C(C)=O", "barrier": 61.5, "error": 0.5, "type": "[1,3] hydrogen shift"}, {"product": "C#C[SiH2]OC=C.O", "barrier": 77.4, "error": 0.5, "type": "loss of water"}]}


{"reactant": "N#CCCCCl.[CH2-][S+](C)C", "reactions_kcal_mol": [{"product": "C[S+](C)CCCCC#N.[Cl-]", "barrier": 17.3, "error": 0.7, "type": "substitution at carbon"}]}


{"reactant": "C=CC(Br)=C=C1CC1", "reactions_kcal_mol": [{"product": "BrC1=CCC1=C1CC1", "barrier": 36.5, "error": 0.6, "type": "ring closure (ring of 4)"}, {"product": "BrC1=CCCCC#C1", "barrier": 43.7, "error": 2.1, "type": "[1,5] shift of a group"}, {"product": "C=C=C(Br)C#CCC", "barrier": 67.3, "error": 0.6}, {"product": "BrC#CC1CC1.C#C", "barrier": 72.9, "error": 0.6, "type": "loss of acetylene"}]}


{"reactant": "C=C(CN)CBr.CCC(C)NS", "reactions_kcal_mol": [{"product": "CC[C@@H](C)N(S)[C@](C)(CN)CBr", "barrier": 53.9, "error": 0.8, "type": "addition"}, {"product": "C[C@@H](C[C@H](CN)CBr)[C@@H](C)NS", "barrier": 88.3, "error": 0.9, "type": "addition"}]}


{"reactant": "C=CC(C)(C)CN(C)N", "reactions_kcal_mol": [{"product": "CN1CC(C)(C)CCN1", "barrier": 87.9, "error": 0.6}]}


{"reactant": "F/C=C1\\CC=N1.O=c1ccso1", "reactions_kcal_mol": [{"product": "O=C1OS[C@@H]2[C@H]1[C@H]1CC(=N1)[C@H]2F", "barrier": 27.8, "error": 0.9, "type": "[4+2] cycloaddition"}, {"product": "O=C1CC(N2C=C/C2=C\\F)SO1", "barrier": 42.5, "error": 0.9, "type": "addition"}, {"product": "OC1(N2C=C/C2=C\\F)C=CSO1", "barrier": 46.2, "error": 0.9, "type": "addition"}]}